Calculated reactions, lowest barriers found (gas phase, no zero-point energy)

Start: CC#C[C@@]1([SiH3])[C@H]2C=NC[C@]21F
- CC=C=C([SiH3])C1C=NC=C1F: barrier 2.04 ± 0.03 eV; ΔE = -0.19 ± 0.03 eV
- CC#C[C@@]1([SiH3])C=CN=C[C@H]1F: barrier 2.62 ± 0.03 eV; ΔE = -0.25 ± 0.03 eV
- C=C=C=C([SiH3])C1(F)CC=NC1: barrier 2.84 ± 0.03 eV; ΔE = -0.06 ± 0.03 eV
- CC#CC1([SiH3])C=CNC=C1F: barrier 2.85 ± 0.03 eV; ΔE = -0.27 ± 0.03 eV
- C=C=C=C([SiH3])[C@H]1C=NC[C@@H]1F: barrier 3.45 ± 0.09 eV; ΔE = +0.08 ± 0.03 eV